Calculated relative energies of isomers, kcal/mol (gas phase, electronic energies; best shapes found)

CC1=[O+]C(C=O)OCC1  0.0
CC1(O)CC[O+]=C1C=O  5.2 ± 0.4
CC1=[O+]/C(=C/[O-])[OH+]CC1  63.9 ± 0.4

---

CCC1=C(C=O)CC(C)(C)S1  0.0
CCC1=C(C=O)CC(C)(S)C1  6.7 ± 0.8
CC[C@@]12C[C@@](C)(C/C1=C/O)S2  23.6 ± 0.8
C=C(CC)/C(=C\O)CC(C)=S  33.7 ± 0.8

---

CS[C@@H]1C(=O)NC(=O)[C@@H]1C(F)F  0.0
CS[C@@H]1C(=O)N=C(O)[C@@H]1C(F)F  16.4 ± 0.8
CS[C@@H]1C(O)=NC(=O)[C@@H]1C(F)F  16.5 ± 0.8
CSC(=C=O)C(C(N)=O)C(F)F  26.0 ± 0.8
CSC(C(N)=O)C(=C=O)C(F)F  28.5 ± 0.8

---

C=CC(=C=C=O)N(N)PN  0.0
C=CC(C=C=O)(N=N)PN  4.3 ± 0.7
C[C@@H]1C(=C=O)[C@]1(N=N)PN  18.3 ± 0.7
C=CC1(C#CO)NNP1N  30.8 ± 0.7
C=CC(C#CO)(N=N)PN  36.3 ± 0.7
C=CC(C#CO)([N-]N)P=[NH2+]  69.5 ± 2.1

---

N[C@@H]1C(=O)NC(=O)[C@@H]1c1ccc(Cl)cc1  0.0
N[C@@H]1C(=O)N=C(O)[C@@H]1c1ccc(Cl)cc1  15.2 ± 1.1
NCC(C(=O)N=C=O)c1ccc(Cl)cc1  16.9 ± 1.1

---

C[Si](C)(C)[C@@H]1C(=O)NC(=O)[C@H]1S  0.0
C[Si](C)(C)[C@@H]1C(O)=NC(=O)[C@H]1S  16.4 ± 0.8
C[Si](C)(C)[C@@H]1C(=O)N=C(O)[C@H]1S  16.9 ± 0.8
C[Si](C)(C)C1C(=O)NC(O)=C1S  18.3 ± 0.8
C[Si](C)(C)CC(S)C(=O)N=C=O  22.2 ± 0.8
C[Si](C)(C)C(=C=O)C(S)C(N)=O  26.2 ± 0.8
C[Si](C)(C)CC(=O)NC(=O)C=S  26.3 ± 0.8